Isomers by computed energy, kcal/mol (gas phase, no zero-point energy; best shapes found; ±0.6 kcal/mol)

C[C@@H]1OC[C@@](F)(S)O1  0.0
COC(C)OC(F)=S  5.6
CC(O)OCC(F)=S  8.2
CC(O)O/C=C(\F)S  16.3
C=COC(F)(S)CO  19.5

---

CC1(N)CCO/C1=C\Cl  0.0
C[C@@]12CCO[C@]1(CCl)N2  9.3
CCO/C(=C\Cl)C(C)=N  10.8
CC(=N)CCO/C=C\Cl  14.4

---

CC1=CC(Cl)=C(C)C1Cl  0.0
CC1=CC(Cl)=C(Cl)C1C  1.5
CC1=CC(C)(Cl)C=C1Cl  1.7
CC1=CC(C)(Cl)C(Cl)=C1  2.2
CC1=CC(Cl)(Cl)C(C)=C1  3.6

---

CCCC1(CC)SC1(C)C  0.0
CCCC(=S)C(C)(C)CC  3.8
CC/C=C(\S)C(C)(C)CC  6.0

---

C=C1C(CC)=COC1(C)C  0.0
C=C1C(CC)=COCC1C  4.0
C=C1C[C@@H](O)[C@H](CC)C1=C  5.2
C=C(C)C(=C)C(C=O)CC  12.0
CCC(C=O)C1=C(C)CC1  18.0

---

N=C(F)/C=C1/OCCN1N  0.0
NC(F)=C=C1OCCN1N  25.6
N=C(F)C#CN(N)CCO  36.7